Calculated reactions, lowest barriers found (electronic energies, gas phase; relative to separate molecules; products apart, ions in contact; closed-shell steps only)

{
 "reactant": "C=C=C(C)C(=C)C(C)O",
 "reactions_kcal_mol": [
  {
   "product": "C=C1CC(C(C)O)=C1C",
   "barrier": 38.4,
   "reaction_energy": -5.6,
   "error": 0.4,
   "type": "ring closure (ring of 4)"
  },
  {
   "product": "C=C=C(C)C(=C)C=C.O",
   "barrier": 73.6,
   "reaction_energy": 14.1,
   "error": 0.4,
   "type": "loss of water"
  },
  {
   "product": "C=C=C(C)[C@@]1(C)C[C@@H]1O",
   "barrier": 77.0,
   "reaction_energy": 11.1,
   "error": 2.0
  },
  {
   "product": "C=C1C/C1=C(\\C)C(C)O",
   "barrier": 77.4,
   "reaction_energy": 14.9,
   "error": 2.1
  },
  {
   "product": "C=C=C(C)C=C.CC=O",
   "barrier": 92.7,
   "reaction_energy": 15.1,
   "error": 0.4,
   "type": "loss of acetaldehyde"
  }
 ]
}

* * *

{
 "reactant": "CC1=C=NSCN(N)C1=O",
 "reactions_kcal_mol": [
  {
   "product": "C/C(C#N)=C(\\O)N(N)C=S",
   "barrier": 50.9,
   "reaction_energy": -33.2,
   "error": 0.7
  }
 ]
}

* * *

{
 "reactant": "O/C=C/C1CO1.[CH2-][S+](C)C",
 "reactions_kcal_mol": [
  {
   "product": "[CH2-][S+](C)CC(CO)C1CO1",
   "barrier": 40.1,
   "reaction_energy": -22.4,
   "error": 0.8,
   "type": "addition"
  },
  {
   "product": "C=C([O-])/C=C/O.C[S+](C)C",
   "barrier": 57.0,
   "reaction_energy": -31.6,
   "error": 2.1
  }
 ]
}

* * *

{
 "reactant": "FCOCC1CCNS1",
 "reactions_kcal_mol": [
  {
   "product": "C=O.FCC1CCNS1",
   "barrier": 78.8,
   "reaction_energy": 16.8,
   "error": 0.6,
   "type": "loss of formaldehyde"
  },
  {
   "product": "FCO/C=C\\CCNS",
   "barrier": 82.3,
   "reaction_energy": 17.9,
   "error": 2.1
  },
  {
   "product": "C=NSC(C)COCF",
   "barrier": 103.7,
   "reaction_energy": 11.6,
   "error": 0.6
  }
 ]
}

* * *

{
 "reactant": "C/C=C/C(C)(Br)CCC",
 "reactions_kcal_mol": [
  {
   "product": "CCC/C(C)=C/C(C)Br",
   "barrier": 37.9,
   "reaction_energy": -0.1,
   "error": 0.6,
   "type": "[1,3] shift of a group"
  },
  {
   "product": "Br.C=C(/C=C/C)CCC",
   "barrier": 41.5,
   "reaction_energy": 19.0,
   "error": 0.7,
   "type": "loss of hydrogen bromide"
  },
  {
   "product": "Br.C/C=C/C(C)=C\\CC",
   "barrier": 42.0,
   "reaction_energy": 17.8,
   "error": 0.7,
   "type": "loss of hydrogen bromide"
  },
  {
   "product": "Br.C=C/C=C(\\C)CCC",
   "barrier": 43.4,
   "reaction_energy": 19.5,
   "error": 0.7,
   "type": "loss of hydrogen bromide"
  },
  {
   "product": "C/C=C/[C@@H](C)[C@@H](Br)CC",
   "barrier": 55.6,
   "reaction_energy": 0.8,
   "error": 0.7
  }
 ]
}

* * *

{
 "reactant": "CC1(S)C=C1.O=C/C(S)=N/O",
 "reactions_kcal_mol": [
  {
   "product": "CC1(SC(O)/C(S)=N/O)C=C1",
   "barrier": 33.8,
   "reaction_energy": -11.1,
   "error": 0.8,
   "type": "addition"
  },
  {
   "product": "CC1(SC=O)C=C1.O/N=C\\S",
   "barrier": 64.6,
   "reaction_energy": -2.5,
   "error": 0.8
  }
 ]
}